Computed reactions and their energies (electronic energies, gas phase; relative to separate molecules; products apart, ions in contact; closed-shell steps only; from a machine-learned potential)

reaction, reaction energy (kJ/mol)
C[C@H]1C[C@@H]1C(C)(C)[C@H](C)O>>C/C=C/CC(C)(C)C(C)O,-23 ± 2
C[C@H]1C[C@@H]1C(C)(C)[C@H](C)O>>C=C[C@H](C)C(C)(C)[C@H](C)O,-7 ± 2
CC(C)C(C)(C)C(C)(N)S>>CC(C)C(C)(C)C(C)([NH3+])[S-],81 ± 3
CC(C)C(C)(C)C(C)(N)S>>CC(=N)C(C)(C)C(C)C.S,36 ± 3
CC(C)C(C)(C)C(C)(N)S>>CC(C)C(C)C.CC(N)=S,-6 ± 3
CC(C)C(C)(C)C(C)(N)S>>CC(=N)S.CC(C)C(C)C,36 ± 3
CCBOC=O.ClC1OC12CC2>>CCBC(Cl)(OC=O)C1(O)CC1,0 ± 4
CCS/C(=C\Cl)C1CO1>>CCS/C(=C/C=O)CCl,-106 ± 3
CCS/C(=C\Cl)C1CO1>>CCS/C(=C\Cl)C(C)=O,-120 ± 3
C[C@]12C[C@@]1(C)OOS2>>CC(=O)CC(C)=S=O,-319 ± 2
C/C=C\C(=C\C)NC>>C=C/C=C(\CC)NC,-18 ± 2
C/C=C\C(=C\C)NC>>CNC1=C[C@H](C)[C@@H]1C,16 ± 2
C/C=C\C(=C\C)NC>>C=C[CH-]/C(=C/C)[NH2+]C,208 ± 2
C/C=C\C(=C\C)NC>>C=C/C(=C/CC)NC,3 ± 2
C/C=C(\O)NC#CO>>C/C=C1/N[C]C(O)O1,-59 ± 2
C/C=C(\O)NC#CO>>CC1C(O)=[C-][NH+]=C1O,-10 ± 2
C/C=C(\O)NC#CO>>C/C=C(\O)[NH+]=C=C[O-],-27 ± 2
C/C=C(\O)NC#CO>>CC=C=NC#CO.O,99 ± 2
C/C=C(\O)NC#CO>>CC1C(O)=CN=C1O,-239 ± 2
C/C=C(\O)NC#CO>>CC/C(O)=N\C#CO,-66 ± 2
N/C=C1/PCNC1(S)N=O>>N/C=C1/PC[NH2+]C1([S-])N=O,28 ± 3
N/C=C1/PCNC1(S)N=O>>[NH2+]=CC1=PCNC1(S)N[O-],59 ± 9
Cl[C@H]1BO[C@H]1Br>>O=CC(Cl)BBr,-17 ± 2
Cl[C@H]1BO[C@H]1Br>>B=O.Cl/C=C\Br,-4 ± 2
C[C@H]1C[C@]1(Cl)OO>>CC(O)CC(=O)Cl,-365 ± 2
C[C@H]1C[C@]1(Cl)OO>>CC(CO)C(=O)Cl,-354 ± 2
O=C=C[C@]1(F)C[C@@H]1Cl>>O=C1C=C(F)C(Cl)C1,-147 ± 2
O=C=C[C@]1(F)C[C@@H]1Cl>>O=C1C=C(F)CC1Cl,-144 ± 2
O=C=C[C@]1(F)C[C@@H]1Cl>>F.O=C=CC1=CC1Cl,106 ± 2
O=C=C[C@]1(F)C[C@@H]1Cl>>F.O=C=CC1=C(Cl)C1,134 ± 2
O=C=C[C@]1(F)C[C@@H]1Cl>>F.O=C=C=C1CC1Cl,151 ± 2
O=C=C[C@]1(F)C[C@@H]1Cl>>Cl.O=C=CC1(F)C=C1,149 ± 2
[NH2+]=C1CC(O)O1>>[NH2+]=C(O)CC=O,-50 ± 2
[NH2+]=C1CC(O)O1>>N=C(O)CC=[OH+],119 ± 2
[NH2+]=C1CC(O)O1>>NC12[CH+]C1O2.O,160 ± 2